Lowest calculated barriers found (electronic energies, gas phase; closed-shell steps only)

product, barrier, reaction energy (kcal/mol)

CC1(C)SCCC1=S
CC1(C)[SH+]CC=C1[S-]	55.7 ± 0.6	45.5 ± 0.6
CC1(C)SCC=C1S	59.5 ± 0.6	2.7 ± 0.6
CC(C)=C(S)CC=S	60.0 ± 2.1	20.9 ± 0.6
C=CC(=S)C(C)(C)S	78.7 ± 2.1	18.9 ± 0.6